Computed reactions and barriers (electronic energies, gas phase; reactants and products apart; closed-shell steps only)

reactant: CS[C:1]1([Cl:2])C[CH2:3]1
product: CS[C:1]1=[CH:3]C1.[ClH:2]
bonds: broken C1-Cl2, C3-H4; formed Cl2-H4
barrier: 214 ± 2 kJ/mol
reaction energy: +163 ± 2 kJ/mol

reactant: CS[C:1]1([Cl:2])[CH2:3][CH2:4]1
product: CS[C:1](=[CH2:3])[CH2:4][Cl:2]
bonds: broken C1-Cl2, C3-C4; formed Cl2-C4
barrier: 244 ± 9 kJ/mol
reaction energy: -33 ± 2 kJ/mol

reactant: CS[C:1]1(Cl)[CH2:2][CH2:3]1
product: CS/[C:1](Cl)=[CH:3]\[CH3:2]
bonds: broken C1-C2, C3-H4; formed C2-H4
barrier: 272 ± 9 kJ/mol
reaction energy: -35 ± 2 kJ/mol

reactant: CS[C:1]1(Cl)[CH2:2][CH2:3]1
product: CS[CH:1](Cl)[CH:3]=[CH2:2]
bonds: broken C1-C2, C3-H4; formed C1-H4
barrier: 272 ± 2 kJ/mol
reaction energy: -22 ± 2 kJ/mol

reactant: C[S:1][C:2]1(Cl)C[CH2:3]1
product: C[SH:1].Cl[C:2]1=[CH:3]C1
bonds: broken S1-C2, C3-H4; formed S1-H4
barrier: 370 ± 2 kJ/mol
reaction energy: +215 ± 2 kJ/mol


reactant: CCSCC[O:1][NH:2][CH3:3]
product: CCSCC[OH:1].[NH:2]=[CH2:3]
bonds: broken O1-N2, C3-H4; formed O1-H4
barrier: 251 ± 2 kJ/mol
reaction energy: -81 ± 2 kJ/mol

reactant: CNOCC[S:3][CH2:2][CH3:1]
product: CNOCC[SH:3].[CH2:1]=[CH2:2]
bonds: broken C1-H4, C2-S3; formed S3-H4
barrier: 322 ± 2 kJ/mol
reaction energy: +102 ± 2 kJ/mol


reactant: CS[C@@:1]1([CH3:2])[C@H](C)C[C@H:3]1N=[S:4]
product: CS[C:1](C(C)C/[CH:3]=N/[SH:4])=[CH2:2]
bonds: broken C1-C3, C2-H5; formed S4-H5
barrier: 87 ± 9 kJ/mol
reaction energy: -74 ± 9 kJ/mol

reactant: CS[C@@]1(C)[C@H](C)C[C@H:1]1N=[S:2]
product: CS[C@@]1(C)[C@H](C)C/[C:1]1=N/[SH:2]
bonds: broken C1-H3; formed S2-H3
barrier: 206 ± 9 kJ/mol
reaction energy: -85 ± 9 kJ/mol


reactant: CB(C)C[CH2:1]O.CO/C=C1\O[C:2]1
product: CO/C=C1\O[C@@H:2]1[C@H:1](O)CB(C)C
bonds: broken C1-H3; formed C1-C2, H3-C2
barrier: 84 ± 4 kJ/mol
reaction energy: -280 ± 4 kJ/mol

reactant: CB(CCO)[CH3:1].CO/[CH:2]=C1/[C:3][O:4]1
product: CO[CH:2]1C([OH:4])=[C:3]1[CH2:1]B(C)CCO
bonds: broken C1-H5, C3-O4; formed C1-C3, H5-O4, C2-C3
barrier: 206 ± 4 kJ/mol
reaction energy: -248 ± 4 kJ/mol


reactant: C/C=[C:1]1\C(Cl)=C[O:4][CH2:3][CH2:2]1
product: CC=[C:1]=C(Cl)C=[O:4].[CH2:2]=[CH2:3]
bonds: broken C1-C2, C3-O4
barrier: 270 ± 3 kJ/mol
reaction energy: +179 ± 3 kJ/mol

reactant: C/C=C1/[CH2:1][CH2:2][O:3]C=[C:4]1Cl
product: C/C=C(/[CH:1]=[CH2:2])[CH:4](Cl)C=[O:3]
bonds: broken C1-H5, C2-O3; formed C4-H5
barrier: 308 ± 3 kJ/mol
reaction energy: +27 ± 3 kJ/mol

reactant: C/[CH:1]=C1/CCO[CH:2]=C1Cl
product: C[C@H:1]1C2=C(Cl)[C@@H:2]1OCC2
bonds: formed C1-C2
barrier: 323 ± 3 kJ/mol
reaction energy: +225 ± 3 kJ/mol

reactant: ClC1=[CH:2]OCC/C1=C/[CH3:1]
product: ClC1=C(C=[CH2:1])CCO[CH2:2]1
bonds: broken C1-H3; formed C2-H3
barrier: 324 ± 3 kJ/mol
reaction energy: +1 ± 3 kJ/mol


reactant: C/C(Cl)=C(/S)C[N:1](C)[CH2:2][OH:3]
product: C/C(Cl)=C(/S)C[NH:1]C.[CH2:2]=[O:3]
bonds: broken N1-C2, O3-H4; formed N1-H4
barrier: 188 ± 3 kJ/mol
reaction energy: +83 ± 3 kJ/mol

reactant: CN(C/[C:2](S)=[C:1](\C)Cl)C[OH:3]
product: CN1C[C@H:2](S)[C@@:1](C)(Cl)[O:3]C1
bonds: broken O3-H4; formed C1-O3, C2-H4
barrier: 309 ± 3 kJ/mol
reaction energy: -60 ± 3 kJ/mol